Calculated barriers for different R in [R]CS(C)(=O)=O ([1,3] hydrogen shift) (gas phase, electronic energies; closed-shell steps only; lowest routes found; from a machine-learned potential, ±2 kJ/mol)

R = 4-aminophenyl: CS(=O)(=O)Cc1ccc(N)cc1 → C=S(=O)(O)Cc1ccc(N)cc1

R,barrier relative to R = H / kJ/mol,reaction energy / kJ/mol
ethynyl,5,197
difluoromethyl,6,200
4-(trifluoromethyl)phenyl,5,193
2-hydroxyethyl,1,198
silyl,1,197
ethyl,-2,193
amino,-3,190
H,0,194
fluoro,2,190
cyanomethyl,2,193
hydroxymethyl,0,193
methoxymethyl,12,188
acetyl,7,188
trifluoromethyl,4,193
dihydroxyboryl,3,197
cyclobutyl,-3,193
trimethylsilyl,0,199
cyano,5,190
4-pyridyl,6,193
aminomethyl,2,176
acetoxy,3,195
4-aminophenyl,4,194
chloromethyl,0,193
carboxy,6,186
cyclopropyl,-1,195
trifluoromethoxy,4,190
methylthio,3,199
propargyl,2,193
tert-butyl,-5,195
chloro,3,191
mercapto,3,196
carbamoyl,6,186
(R = H: 264 kJ/mol)